Calculated reactions (gas phase, no zero-point energy; products apart; ±0.7 kcal/mol)

CC/C=C(\C)C(SC)([NH2:1])[SH:2]>>CC/C=C(\C)C(SC)([NH3+:1])[S-:2]
broken S2–H3; formed N1–H3
ΔE = 17.2 kcal/mol; activation energy 30.5 kcal/mol

CC/C=C(\C)[C:1](N)([SH:2])[S:3]C>>CC/C=C(\C)[C:1](N)=[S:2].C[SH:3]
broken C1–S3, S2–H4; formed S3–H4
ΔE = 0.9 kcal/mol; activation energy 34.9 kcal/mol

CC/C=C(\C)[C:1](S)([NH2:2])[S:3]C>>CC/C=C(\C)[C:1](S)=[NH:2].C[SH:3]
broken C1–S3, N2–H4; formed S3–H4
ΔE = 11.2 kcal/mol; activation energy 44.6 kcal/mol

CC/C=[C:1](\C)[C:2](N)(SC)[SH:3]>>CC/C=[CH:1]\C.CS[C:2](N)=[S:3]
broken C1–C2, S3–H4; formed C1–H4
ΔE = 1.1 kcal/mol; activation energy 66.8 kcal/mol

CC/[CH:1]=[C:2](\C)C(S)(SC)[NH2:3]>>CC[CH2:1][C@@:2]1(C)[C@@](S)(SC)[NH:3]1
broken N3–H4; formed C1–H4, C2–N3
ΔE = 9.2 kcal/mol; activation energy 73.7 kcal/mol